Calculated relative energies of isomers, eV (electronic energies, gas phase; best shapes found)

isomer,energy
[SiH3]CC1=NC(=S)CC1,0.00
[SiH3]CC1=CCC(S)=N1,0.19 ± 0.02
[SiH3]CC1=N[C@]2(S)C[C@H]12,2.20 ± 0.02

isomer,energy
c1csc(C2CP2)c1,0.00
P/C=C\c1cccs1,0.08 ± 0.02
P=C/C=C1\CC=CS1,0.64 ± 0.02
C1=CC2(C=CP2)SC1,0.89 ± 0.02
P[C@H]1C=C2SC=C[C@H]21,1.74 ± 0.02
P=CC=C=C/C=C\S,2.04 ± 0.02
[PH-]/C=C\C1C=CC=[S+]1,2.12 ± 0.09

isomer,energy
[NH+]#CCCC(=O)O,0.00
N=C1CCC(=[OH+])O1,0.12 ± 0.02
N#CCCC(O)=[OH+],0.19 ± 0.02
[NH+]#CCC=C(O)O,0.94 ± 0.02
N#CCCC(=O)[OH2+],0.98 ± 0.02

isomer,energy
CC1=CC=[NH+]C1,0.00
C=C(C)CC#[NH+],1.69 ± 0.02
C[C+]1C[C]NC1,3.71 ± 0.02

isomer,energy
CB(N)c1ccoc1,0.00
C=C=C(C=O)B(C)N,1.04 ± 0.02
CB1NC2OCC=C12,2.04 ± 0.02

isomer,energy
CPC(N)=C=N,0.00
CPNC#CN,0.35 ± 0.02
CPN[C]C=N,0.93 ± 0.02
C/P=[NH+]/[C-]=C/N,1.04 ± 0.02
C/C(N)=[C-]\[NH+]=P,1.05 ± 0.02

isomer,energy
CC(=O)NC/C=C\CC(=O)O,0.00
CC(=O)NC/C=C/CC(=O)O,0.02 ± 0.03
C=CC(CC(=O)O)OC(C)=N,0.71 ± 0.03
CC(=N)OC1=CCC(O)(O)C1,1.05 ± 0.03
CC(=N)O[C@H]1C=C(O)O[C@H]1C,1.15 ± 0.03

isomer,energy
C=C(OC)C(=N)CC,0.00
C=C(OC)/C(N)=C\C,0.25 ± 0.02
C=C/C(N)=C(\C)OC,0.26 ± 0.02
COC1=C(N)C(C)C1,0.58 ± 0.02
CO[C@]1(C)C(=N)[C@@H]1C,1.20 ± 0.02

isomer,energy
C[C@H]1C=NCC[C@@H]1C,0.00
C=N/C=C(/C)C(C)C,0.77 ± 0.02
C=CC(C)CCN=C,1.07 ± 0.02

isomer,energy
CC[C@@](O)(CN)[C@@H](O)OC,0.00
CO[C@H](O)[C@@](C)(O)CCN,0.04 ± 0.03
CC[C@](C)(ON)[C@@H](O)OC,1.67 ± 0.03
CC[C@](C)([NH2+][O-])[C@@H](O)OC,1.91 ± 0.03